Partners for COC(=O)CC#N: lowest computed barriers found (gas phase, no zero-point energy; relative to separate molecules; products in contact; ±0.7 kcal/mol)

| partner | products | barrier (kcal/mol) | reaction energy (kcal/mol) |
|---|---|---|---|
| hydrogen cyanide | CO/C(=C/C#N)OC=N | 41.8 | 13.3 |
| pyridine | COC(=O)CC1=N[C@@H]2C=C[C@H]1N=C2 | 40.9 | 13.6 |
| cyclopentadiene | CO[C@@]1(CC#N)O[C@H]2C=C[C@@H]1C2 | 32.9 | 5.0 |
| hydrazine | COC(O)(CC#N)NN | 36.6 | -6.8 |
| 1,3-butadiene | C=CC(C)N=C=CC(=O)OC | 36.4 | 0.6 |
| formic acid | COC(=O)CC(=N)OC=O | 22.2 | -2.9 |
| ozone | COC(=O)CC1=NOOO1 | 19.3 | -19.7 |
| phosphine | COC(=O)CC(=N)P | 54.3 | -7.9 |
| hydrogen bromide | COC(O)(Br)CC#N | 20.1 | 2.0 |
| trimethylamine | CO/C([O-])=C/C#N.C[NH+](C)C | 8.9 | -0.6 |
| vinyl alcohol | COC(O)(CC#N)CC=O | 22.1 | -9.3 |
| ethanol | CCOC(O)(CC#N)OC | 35.9 | -3.3 |